Isomers, calculated energies in kJ/mol (gas phase, no zero-point energy; best shapes found; ±3 kJ/mol)

C[C@@H](Br)[C@@]1(C)CC[Si@@H](O)C1  0
C[C@@H](Br)[C@@]1(C)CCO[SiH2]C1  72
C=C[C@@](C)(C[SiH2]O)[C@@H](C)Br  108
C[SiH2]OCC/C(C)=C(\C)Br  129
CC[C@@](C)(C[SiH]=O)[C@@H](C)Br  147
C[C@@H](Br)[C@](C)(C[SiH3])CC=O  242

---

CN(C=S)C(C)(C)C  0
CS/C=N/C(C)(C)C  18
C/N=C/SC(C)(C)C  26